Reactions found by calculation (gas phase, electronic energies; reactants and products apart; closed-shell steps only; from a machine-learned potential)

CC/C(=C/N=[O:2])[CH3:1] → CCC(/C=N\[OH:2])=[CH2:1] ([1,5] hydrogen shift): broken C1–H3; formed O2–H3; barrier 25.9 ± 0.5 kcal/mol; energy change -9.1 ± 0.5 kcal/mol

CC/[C:1](C)=C/N=[O:2] → CC[C:1]1(C)C=N[O:2]1 (ring closure (ring of 4)): formed C1–O2; barrier 36.3 ± 0.5 kcal/mol; energy change -1.7 ± 0.5 kcal/mol

CC/C(=C/[N:2]=O)[CH3:1] → CCC(/C=[NH+:2]/[O-])=[CH2:1] ([1,4] hydrogen shift): broken C1–H3; formed N2–H3; barrier 37.2 ± 0.5 kcal/mol; energy change -1.3 ± 0.5 kcal/mol

CC/[C:1](=C/N=[O:3])[CH3:2] → CC[CH:1]1C=N[O:3][CH2:2]1 (rearrangement): broken C2–H4; formed C1–H4, C2–O3; barrier 58.7 ± 0.5 kcal/mol; energy change -18.2 ± 0.5 kcal/mol

CC/C(C)=[CH:1]/N=[O:2] → CCC(C)=[C:1]=N[OH:2] ([1,3] hydrogen shift): broken C1–H3; formed O2–H3; barrier 62.2 ± 0.5 kcal/mol; energy change 3.6 ± 0.5 kcal/mol

CC/[C:1](=C/[N:3]=O)[CH3:2] → CC[CH:1]1C=[N+:3]([O-])[CH2:2]1 (rearrangement): broken C2–H4; formed C1–H4, C2–N3; barrier 67.9 ± 2.1 kcal/mol; energy change 4.6 ± 0.5 kcal/mol

COC1([CH:1]([NH2:2])[F:3])CC1 → COC1([CH:1]=[NH:2])CC1.[FH:3] (loss of hydrogen fluoride): broken C1–F3, N2–H4; formed F3–H4; barrier 39.1 ± 0.6 kcal/mol; energy change 15.1 ± 0.6 kcal/mol

C[O:1][C:2]1(C(N)F)C[CH2:3]1 → C[OH:1].NC(F)[C:2]1=[CH:3]C1 (loss of methanol): broken O1–C2, C3–H4; formed O1–H4; barrier 83.0 ± 0.6 kcal/mol; energy change 44.6 ± 0.6 kcal/mol

C[O:1][C:2]1([CH:3](N)F)CC1 → C[OH:1].N[C:3](F)=[C:2]1CC1 (loss of methanol): broken O1–C2, C3–H4; formed O1–H4; barrier 86.4 ± 0.6 kcal/mol; energy change 30.6 ± 0.6 kcal/mol

NCC(O)[PH:1]Cl.ON[C:3](CF)=[CH2:2] → NC[C@@H](O)[P:1](Cl)[CH2:2][C@H:3](CF)NO (addition): broken P1–H4; formed P1–C2, H4–C3; barrier 70.5 ± 0.8 kcal/mol; energy change -27.0 ± 0.8 kcal/mol

O=C1CO[C@@H]2[C@H:1]([PH2:2])[N:3]2[S:4]1 → [O-]C1=[SH:4]#[N+:3]C([CH:1]=[PH:2])OC1 (rearrangement): broken C1–N3, P2–H5; formed S4–H5; barrier 29.5 ± 0.6 kcal/mol; energy change 26.7 ± 0.6 kcal/mol

C1O[C@@H]2[C@H]([PH2:3])N2S[C:2]1=[O:1] → C1O[C@@H]2[C@H]3N2S[C@:2]1([OH:1])[PH:3]3 (rearrangement): broken P3–H4; formed O1–H4, C2–P3; barrier 67.5 ± 0.7 kcal/mol; energy change -3.4 ± 0.7 kcal/mol

O=[C:1]1CO[C@@H]2[C@H]([PH2:2])N2[S:3]1 → O=[CH:1]CO[C@@H]1[C@H]2N1[S:3][PH:2]2 (rearrangement): broken C1–S3, P2–H4; formed C1–H4, P2–S3; barrier 74.0 ± 0.6 kcal/mol; energy change 12.8 ± 0.7 kcal/mol

O=[C:1]1[CH2:2]O[C@@H]2[C@H](P)N2[S:3]1 → O=[C:1]=[CH:2]O[C@@H]1[C@H](P)N1[SH:3] (rearrangement): broken C1–S3, C2–H4; formed S3–H4; barrier 75.6 ± 0.7 kcal/mol; energy change 35.6 ± 0.6 kcal/mol

C[S+](C)[CH2-:2].FC(F)(F)c1ccc(C#[CH:1])cc1 → C[S+](C)[CH2:2]/[CH:1]=[C-]\c1ccc(C(F)(F)F)cc1 (addition): formed C1–C2; barrier 12.9 ± 1.1 kcal/mol; energy change -9.3 ± 1.1 kcal/mol

FCO/C=C(/CBr)[CH2:2]C=[O:1] → FCO/C=C(CBr)\[CH:2]=C\[OH:1] ([1,3] hydrogen shift): broken C2–H3; formed O1–H3; barrier 66.0 ± 0.7 kcal/mol; energy change 5.0 ± 0.7 kcal/mol

FCO/[CH:3]=C(\C[CH:2]=[O:1])[CH2:4]Br → FCO[C@@H:3]1/C(=[CH:4]/Br)C[C@H:2]1[OH:1] (rearrangement): broken C4–H5; formed O1–H5, C2–C3; barrier 66.1 ± 0.7 kcal/mol; energy change 16.0 ± 0.7 kcal/mol

O=[CH:1]C/C(=C\OCF)[CH2:2][Br:3] → O=[C:1](C/C(=C\OCF)[CH3:2])[Br:3] (rearrangement): broken C1–H4, C2–Br3; formed C1–Br3, C2–H4; barrier 74.6 ± 0.7 kcal/mol; energy change -10.7 ± 0.7 kcal/mol

O=CC/[C:1](=C\[O:2][CH2:3]F)CBr → O=CC[C:1](C=[O:2])(CBr)[CH2:3]F ([1,3] shift of a group): broken O2–C3; formed C1–C3; barrier 81.3 ± 2.1 kcal/mol; energy change -9.7 ± 0.7 kcal/mol

CO[C@@:1]([C@H](C)CCl)([NH2:2])[F:3] → CO[C:1](C(C)CCl)=[NH:2].[FH:3] (loss of hydrogen fluoride): broken C1–F3, N2–H4; formed F3–H4; barrier 34.0 ± 0.6 kcal/mol; energy change 8.6 ± 0.6 kcal/mol

CO[C@@:1](N)([F:2])[C@H:3](C)CCl → CO/[C:1](N)=[C:3](/C)CCl.[FH:2] (loss of hydrogen fluoride): broken C1–F2, C3–H4; formed F2–H4; barrier 38.0 ± 0.6 kcal/mol; energy change 21.0 ± 0.6 kcal/mol

C[C@@H](CCl)[C@@:2](F)([O:1]C)[NH2:3] → CC(CCl)[C:2](F)=[NH:3].C[OH:1] (loss of methanol): broken O1–C2, N3–H4; formed O1–H4; barrier 61.4 ± 0.6 kcal/mol; energy change 17.4 ± 0.6 kcal/mol

CO[C@@:1]([C@H](C)[CH2:4][Cl:5])([NH2:2])[F:3] → CO[C:1](C(C)[CH2:4][F:3])=[NH:2].[ClH:5] (loss of hydrogen chloride): broken C1–F3, N2–H6, C4–Cl5; formed F3–C4, Cl5–H6; barrier 76.5 ± 0.7 kcal/mol; energy change 14.8 ± 0.6 kcal/mol

CO[C@:1](F)([NH2:2])[C@H:3](C)CCl → CO/[C:1](F)=[C:3](\C)CCl.[NH3:2] (loss of ammonia): broken C1–N2, C3–H4; formed N2–H4; barrier 80.7 ± 0.6 kcal/mol; energy change 27.6 ± 0.6 kcal/mol

N=NC#CC([CH3:1])=[O:2] → N=NC#CC(=[CH2:1])[OH:2] ([1,3] hydrogen shift): broken C1–H3; formed O2–H3; barrier 68.2 ± 0.5 kcal/mol; energy change 8.9 ± 0.5 kcal/mol

O=C([CH3:1])[C:2]#CN=[NH:3] → O=C1[CH2:1][C:2]1=C=N[NH2:3] (rearrangement): broken C1–H4; formed C1–C2, N3–H4; barrier 79.8 ± 0.5 kcal/mol; energy change 15.2 ± 0.5 kcal/mol

N=NC#[C:3][C:2](=O)[CH3:1] → N=NC#[CH:3].O=[C:2]=[CH2:1] (loss of ketene): broken C1–H4, C2–C3; formed C3–H4; barrier 86.1 ± 0.5 kcal/mol; energy change 32.0 ± 0.5 kcal/mol

C[C:1](=[O:2])[C:3]#C[N:4]=[NH:5] → C[C:1]([C:3](C#[N:4])=[O:2])=[NH:5] (rearrangement): broken C1–O2, N4–N5; formed C1–N5, O2–C3; barrier 100.4 ± 0.5 kcal/mol; energy change -59.1 ± 0.5 kcal/mol

ClC1=[N:1]O[C@H:2]2[CH2:3][C@@H:4]12 → ClC1=[CH:4][CH:3]=[CH:2]O[NH:1]1 (rearrangement): broken C2–C4, C3–H5; formed N1–H5; barrier 48.7 ± 0.5 kcal/mol; energy change 1.7 ± 0.5 kcal/mol

ClC1=N[O:1][C@H:2]2[CH2:3][C@@H:4]12 → Cl/C(N=[O:1])=[CH:4]/[CH:2]=[CH2:3] (rearrangement): broken O1–C2, C3–C4; barrier 56.4 ± 2.1 kcal/mol; energy change 11.6 ± 0.5 kcal/mol

ClC1=N[O:1][C@H:2]2C[C@@H:3]12 → ClC(N=[O:1])=[C:3]1C[CH2:2]1 (rearrangement): broken O1–C2, C3–H4; formed C2–H4; barrier 101.5 ± 0.6 kcal/mol; energy change 31.0 ± 0.5 kcal/mol

Cl[C:1]1=N[O:2][C@H:3]2C[C@@H:4]12 → Cl[CH:1](N=[O:2])[C:4]1=[CH:3]C1 (rearrangement): broken O2–C3, C4–H5; formed C1–H5; barrier 109.2 ± 0.5 kcal/mol; energy change 52.0 ± 0.5 kcal/mol

CC(N)C(=O)NN[CH2:1][S:2][NH2:3] → CC(N)C(=O)NN[CH:1]=[S:2].[NH3:3] (loss of ammonia): broken C1–H4, S2–N3; formed N3–H4; barrier 65.3 ± 0.7 kcal/mol; energy change 0.1 ± 0.7 kcal/mol

CC([NH2:1])[C:2](NNCSN)=[O:3] → C[C@@H]1[NH:1][C@:2]1(NNCSN)[OH:3] (rearrangement): broken N1–H4; formed N1–C2, O3–H4; barrier 68.1 ± 0.7 kcal/mol; energy change 36.9 ± 0.7 kcal/mol

CC(N)C(=[O:1])[NH:2][NH:3][CH2:4]SN → CC(N)C([OH:1])=[NH:2].NS[CH:4]=[NH:3] (fragmentation): broken N2–N3, C4–H5; formed O1–H5; barrier 69.3 ± 0.7 kcal/mol; energy change 3.8 ± 0.7 kcal/mol

NSCNNC(=O)[CH:2]([CH3:1])[NH2:3] → NSCNNC(=O)[CH:2]=[CH2:1].[NH3:3] (loss of ammonia): broken C1–H4, C2–N3; formed N3–H4; barrier 79.7 ± 0.7 kcal/mol; energy change 23.5 ± 0.7 kcal/mol

C[CH:1](N)[C:2](=O)[NH:3]NCSN → C[CH2:1]N.NSCN[N:3]=[C:2]=O (fragmentation): broken C1–C2, N3–H4; formed C1–H4; barrier 95.6 ± 0.7 kcal/mol; energy change 35.0 ± 0.7 kcal/mol

C[C@:1]12N=C[C@H:2]1C2=O → C[C:1]1=NC=[CH:2]C1=O (ring opening): broken C1–C2; barrier 5.5 ± 2.1 kcal/mol; energy change -51.5 ± 0.5 kcal/mol

C[C@:1]12N=C[C@H:2]1[C:3]2=O → C[C:1]1=NC=[CH:2]1.[O+]#[C-:3] (retro-[4+1] cycloaddition): broken C1–C3, C2–C3; barrier 29.9 ± 0.6 kcal/mol; energy change 6.9 ± 0.5 kcal/mol

CC[C:1]1(C#CNSC)[CH2:2][CH2:3][O:4]1 → CC[C:1](C#CNSC)=[CH2:2].[CH2:3]=[O:4] (retro-[2+2] cycloaddition): broken C1–O4, C2–C3; barrier 51.1 ± 2.1 kcal/mol; energy change 9.8 ± 0.8 kcal/mol

CC[C:1]1(C#C[NH:2]SC)CC[O:3]1 → CC[C:1](=C=C=[N:2]SC)CC[OH:3] (rearrangement): broken C1–O3, N2–H4; formed O3–H4; barrier 51.8 ± 0.8 kcal/mol; energy change -14.0 ± 0.8 kcal/mol

CC[C:1]1(C#CNSC)[CH2:2][CH2:3][O:4]1 → CC[C:1](C#CNSC)=[O:4].[CH2:2]=[CH2:3] (retro-[2+2] cycloaddition): broken C1–C2, C3–O4; barrier 64.7 ± 0.8 kcal/mol; energy change 2.2 ± 0.8 kcal/mol

CCC1([C:1]#[C:2][NH:3][S:4]C)CCO1 → CCC1([C:1]2=[S:4]3(C)=[N:3][CH:2]23)CCO1 (rearrangement): broken N3–H5; formed C1–S4, C2–S4, C2–H5; barrier 67.8 ± 0.8 kcal/mol; energy change 13.7 ± 0.8 kcal/mol